Calculated barriers (electronic energies, gas phase; machine-learned potential, ±0.7 kcal/mol)

reactant: COC1=C(P)OC(C)CC1
product: C=C(OC)C(=O)P.C=CC
barrier: 51.3 kcal/mol

reactant: COC1=C(P)OC(C)CC1
product: C=CCCC(OC)C(=O)P
barrier: 56.3 kcal/mol

reactant: COC1=C(P)OC(C)CC1
product: COC(=C=P)CCC(C)O
barrier: 60.7 kcal/mol

reactant: COC1=C(P)OC(C)CC1
product: C/C=C\CC(OC)C(=O)P
barrier: 71.6 kcal/mol

reactant: COC1=C(P)OC(C)CC1
product: CO/C(=C\P)CCC(C)=O
barrier: 100.7 kcal/mol